Lowest calculated barriers found (gas phase, electronic energies; relative to the pair in contact; products in contact; machine-learned potential, ±2 kJ/mol)

product, reaction energy, barrier (kJ/mol)

C/C=C/C(F)(F)F.[F-]
F.[CH2-]/C=C/C(F)(F)F	-1	7